Computed reactions, easiest found (electronic energies, gas phase; products apart; machine-learned potential)

reaction, barrier, reaction energy (kJ/mol)
CC[C@H](C)C1=C[C@H](Cl)[C@@H]1C=O>>CCC(C)C(=C/C=O)/C=C/Cl  105 ± 3  -30 ± 3
CC[C@H](C)C1=C[C@H](Cl)[C@@H]1C=O>>CCC(C)=C=CC(Cl)/C=C/O  240 ± 3  58 ± 3
CC[C@H](C)C1=C[C@H](Cl)[C@@H]1C=O>>C/C=C1\C[C@H](Cl)[C@@H]1C=O.C=C  254 ± 3  107 ± 3
CC[C@H](C)C1=C[C@H](Cl)[C@@H]1C=O>>CCC(C)=C=CC(Cl)CC=O  301 ± 9  18 ± 3